Computed reactions, easiest found (gas phase, electronic energies; reactants and products apart; from a machine-learned potential)

{
  "reactant": "C/C=C1\\N[C@H]2CC(=O)[C@@H]12",
  "reactions_kcal_mol": [
    {
      "product": "C/C=C1/C=C([O-])CC=[NH+]1",
      "barrier": 21.2,
      "reaction_energy": -0.5,
      "error": 0.7,
      "type": "ring opening"
    },
    {
      "product": "C/C=C(\\N)C1C=CC1=O",
      "barrier": 55.0,
      "reaction_energy": -9.0,
      "error": 0.6
    },
    {
      "product": "C[C@@H]1C(=O)C[C@H]2C=C1N2",
      "barrier": 58.9,
      "reaction_energy": 24.2,
      "error": 0.6,
      "type": "[1,3] shift of a group"
    },
    {
      "product": "C=C[C-]1[NH2+][C@H]2CC(=O)[C@@H]12",
      "barrier": 61.6,
      "reaction_energy": 49.2,
      "error": 0.7,
      "type": "[1,4] hydrogen shift"
    },
    {
      "product": "CCC(=N)C1C=CC1=O",
      "barrier": 65.3,
      "reaction_energy": -11.9,
      "error": 0.6
    }
  ]
}

{
  "reactant": "CCN=S.F[C@H]1O[C@H](Cl)S1",
  "reactions_kcal_mol": [
    {
      "product": "CC/N=S1/SC(Cl)OC1F",
      "barrier": 27.1,
      "reaction_energy": -20.2,
      "error": 2.1
    }
  ]
}

{
  "reactant": "CC(=S)C#C/N=C/OC=S",
  "reactions_kcal_mol": [
    {
      "product": "CC1=C=C=NC(OC=S)S1",
      "barrier": 35.4,
      "reaction_energy": 21.8,
      "error": 0.7,
      "type": "ring closure (ring of 6)"
    },
    {
      "product": "C=C(S)C#C/N=C/OC=S",
      "barrier": 59.4,
      "reaction_energy": 4.9,
      "error": 0.7,
      "type": "[1,3] hydrogen shift"
    },
    {
      "product": "C=C([S-])C=C=[N+]=COC=S",
      "barrier": 76.2,
      "reaction_energy": 38.0,
      "error": 2.1,
      "type": "[1,3] hydrogen shift"
    },
    {
      "product": "S=COCN=C=C=C1CS1",
      "barrier": 80.0,
      "reaction_energy": 14.4,
      "error": 0.7
    },
    {
      "product": "S=CO/C=N/C=C=C1CS1",
      "barrier": 81.9,
      "reaction_energy": 9.0,
      "error": 0.7
    }
  ]
}

{
  "reactant": "N[C@H]1O[C@@H](O)C1=S",
  "reactions_kcal_mol": [
    {
      "product": "NC(O)C(=S)C=O",
      "barrier": 42.5,
      "reaction_energy": -11.6,
      "error": 0.5
    },
    {
      "product": "NC=O.OC=C=S",
      "barrier": 56.0,
      "reaction_energy": 7.9,
      "error": 2.1,
      "type": "retro-[2+2] cycloaddition"
    },
    {
      "product": "O[C@@H]1O[C@@H]2N[C@@]21S",
      "barrier": 56.8,
      "reaction_energy": 22.4,
      "error": 0.5
    },
    {
      "product": "N=CC(=S)C(O)O",
      "barrier": 58.5,
      "reaction_energy": -10.1,
      "error": 0.5
    }
  ]
}

{
  "reactant": "C[C@H]1C[C@]1(C)OC(Cl)=C=O",
  "reactions_kcal_mol": [
    {
      "product": "C[C@H]1CC(=O)[C@]2(Cl)O[C@]12C",
      "barrier": 28.3,
      "reaction_energy": -44.2,
      "error": 0.7
    },
    {
      "product": "C=C1CC1C.O=CC(=O)Cl",
      "barrier": 43.1,
      "reaction_energy": 2.2,
      "error": 0.8
    },
    {
      "product": "CC1=CC1C.O=CC(=O)Cl",
      "barrier": 47.2,
      "reaction_energy": 13.6,
      "error": 0.8
    },
    {
      "product": "C[C@H]1[C@@H]2[C@H]3O[C@@]3(Cl)O[C@@]21C",
      "barrier": 54.1,
      "reaction_energy": -14.3,
      "error": 0.7
    }
  ]
}

{
  "reactant": "C[SiH2]C#N.O=c1occoc1=O",
  "reactions_kcal_mol": [
    {
      "product": "C[Si@H](C#N)O[C@@H]1OC=COC1=O",
      "barrier": 32.7,
      "reaction_energy": -37.8,
      "error": 0.8,
      "type": "addition"
    },
    {
      "product": "C[SiH]=C=NC1(O)OC=COC1=O",
      "barrier": 48.8,
      "reaction_energy": 41.2,
      "error": 0.9,
      "type": "addition"
    },
    {
      "product": "C[SiH2]C1=NC(C=O)OC(=O)C1=O",
      "barrier": 50.5,
      "reaction_energy": 4.4,
      "error": 0.8
    },
    {
      "product": "C[SiH]=C=NC1COC(=O)C(=O)O1",
      "barrier": 50.9,
      "reaction_energy": 29.8,
      "error": 0.9,
      "type": "addition"
    },
    {
      "product": "C[SiH](C#N)OC1=C(O)OC=CO1",
      "barrier": 54.5,
      "reaction_energy": -11.7,
      "error": 2.2,
      "type": "addition"
    },
    {
      "product": "C[Si@H](C#N)[C@@H]1COC(=O)C(=O)O1",
      "barrier": 63.3,
      "reaction_energy": -27.2,
      "error": 0.8,
      "type": "addition"
    }
  ]
}